Computed reactions, easiest found (gas phase, no zero-point energy; reactants and products apart; closed-shell steps only; machine-learned potential)

reaction, barrier, reaction energy (kcal/mol)
CC(=S)OCS.NC1=CCC1F>>C[C@](S)(OCS)[C@@H]1C[C@@H](F)C1=N,30.0 ± 0.8,-8.2 ± 0.8
CO[SiH](C)O/C=C\ON>>CO[SiH](C)O[C]CON,63.8 ± 0.6,43.8 ± 0.6
CO[SiH](C)O/C=C\ON>>CO[SiH](C)OC=C=O.N,74.5 ± 0.6,-22.1 ± 0.6
CO[SiH](C)O/C=C\ON>>C=O.C[SiH2]O/C=C\ON,80.8 ± 0.6,54.0 ± 0.6
C#COC(C)C.O=C(Br)C(O)F>>CC(C)O/C(Br)=C/C(=O)C(O)F,13.3 ± 0.9,-43.6 ± 0.8
C#COC(C)C.O=C(Br)C(O)F>>CC(C)O[C][C@H](Br)C(=O)[C@@H](O)F,18.4 ± 0.9,7.5 ± 0.8
C#COC(C)C.O=C(Br)C(O)F>>C=C(O/C(Br)=C(/O)F)OC(C)C,40.6 ± 0.8,-19.7 ± 0.8
F[Si@H](Cl)[C@]12C[C@H]1OC(=S)O2>>O=C(S)O[C@@H]1C=C1[Si@H](F)Cl,64.5 ± 0.8,10.5 ± 0.7
F[Si@H](Cl)[C@]12C[C@H]1OC(=S)O2>>C=C1OC(=S)O[C@H]1[Si@H](F)Cl,64.6 ± 0.7,-10.0 ± 0.7
F[Si@H](Cl)[C@]12C[C@H]1OC(=S)O2>>O=C(S)OC1([SiH](F)Cl)C=C1,71.1 ± 0.8,15.3 ± 0.7
F[Si@H](Cl)[C@]12C[C@H]1OC(=S)O2>>F[SiH](Cl)/C=C1\COC(=S)O1,71.7 ± 0.7,-17.0 ± 0.7
F[Si@H](Cl)[C@]12C[C@H]1OC(=S)O2>>CC1OC(=S)O/C1=[Si](/F)Cl,74.8 ± 2.1,20.9 ± 0.7
F[Si@H](Cl)[C@]12C[C@H]1OC(=S)O2>>OC(=S)O[C@@H]1C=C1[Si@H](F)Cl,82.3 ± 0.7,14.9 ± 0.7
F[Si@H](Cl)[C@]12C[C@H]1OC(=S)O2>>OC(=S)OC1([SiH](F)Cl)C=C1,88.7 ± 0.7,23.8 ± 0.7
N=C(F)CF.NC12NC1=C2Cl>>F.N=C(F)CC1=C(Cl)C(N)=N1,47.6 ± 0.8,-44.8 ± 0.8
FC12C=C1N=C(Cl)C2>>C=C(Cl)/N=C1C=C/1F,45.8 ± 0.7,-1.9 ± 0.6
FC12C=C1N=C(Cl)C2>>FC1(Cl)CC2=CC2=N1,50.8 ± 0.6,8.4 ± 0.6
FC12C=C1N=C(Cl)C2>>C=C1N=C(Cl)C=C1F,54.8 ± 0.6,-60.6 ± 0.6
FC12C=C1N=C(Cl)C2>>FC1=C=C=NC(Cl)C1,76.9 ± 0.7,1.5 ± 0.6